Calculated reactions, lowest barriers found (gas phase, electronic energies; reactants and products apart; closed-shell steps only; from a machine-learned potential)

Reactions of CC(=O)OC(=O)Cc1ccc(C)cc1.Cl
→ CC(=O)Cl.Cc1ccc(CC(=O)O)cc1: ΔE -2.5 ± 1.1 kcal/mol, barrier 12.6 ± 1.1 kcal/mol
→ CC(=O)OC(=O)Cl.Cc1ccc(C)cc1: ΔE 8.7 ± 1.1 kcal/mol, barrier 68.5 ± 1.1 kcal/mol

* * *

Reactions of CC1(C)NPCS1
→ CC(C)=NPCS: ΔE 14.4 ± 0.5 kcal/mol, barrier 44.4 ± 0.5 kcal/mol
→ CC(C)=[NH+][P-]CS: ΔE 29.5 ± 0.5 kcal/mol, barrier 58.0 ± 0.5 kcal/mol
→ C=C(C)SCPN: ΔE 15.6 ± 0.5 kcal/mol, barrier 77.5 ± 0.5 kcal/mol
→ CC1CSCPN1: ΔE 6.0 ± 0.5 kcal/mol, barrier 90.5 ± 0.5 kcal/mol
→ C.CC1=NPCS1: ΔE 9.6 ± 0.5 kcal/mol, barrier 94.0 ± 0.5 kcal/mol

* * *

Reactions of C=CN(C)C.CCCF
→ CC[C@H](F)[C@H](C)N(C)C: ΔE -20.6 ± 0.6 kcal/mol, barrier 72.8 ± 0.6 kcal/mol
→ CCC(F)CCN(C)C: ΔE -22.0 ± 0.6 kcal/mol, barrier 98.8 ± 0.7 kcal/mol

* * *

Reactions of BCC(=C)C(C)=S
→ BCC1=C(C)SC1: ΔE 0.9 ± 0.5 kcal/mol, barrier 30.4 ± 0.5 kcal/mol

* * *

Reactions of C#N.CC(=O)OC(=O)CN(C)C
→ CC(=O)/N=C\OC(=O)CN(C)C: ΔE -6.1 ± 0.8 kcal/mol, barrier 39.4 ± 0.8 kcal/mol
→ CC(=O)O/C(=C/N(C)C)OC=N: ΔE 13.0 ± 0.8 kcal/mol, barrier 45.3 ± 0.8 kcal/mol
→ C/C=N\C(=O)OC(=O)CN(C)C: ΔE -5.5 ± 0.8 kcal/mol, barrier 99.3 ± 0.9 kcal/mol

* * *

Reactions of C=C(N)[C@H]1C[C@H](C)O1
→ C=CC(=C)N.CC=O: ΔE 6.9 ± 0.6 kcal/mol, barrier 55.9 ± 2.1 kcal/mol
→ C=C(N)C=O.C=CC: ΔE 5.7 ± 0.6 kcal/mol, barrier 63.2 ± 0.6 kcal/mol